Calculated reactions and barriers (gas phase, electronic energies; products apart)

O=[C:1](C1([SH:3])CC1)[Br:2] → O=[C:1]1C2(CC2)[S:3]1.[BrH:2] (loss of hydrogen bromide): broken C1–Br2, S3–H4; formed C1–S3, Br2–H4; Ea = 150 ± 2 kJ/mol   reaction energy 136 ± 2 kJ/mol

Br[C:2](C1([SH:3])CC1)=[O:1] → Br[C:2]1([OH:1])C2(CC2)[S:3]1 (rearrangement): broken S3–H4; formed O1–H4, C2–S3; Ea = 197 ± 2 kJ/mol   reaction energy 109 ± 2 kJ/mol

S[C:2]1(C(Br)=[O:1])C[CH2:3]1 → S[C:2]1=C(Br)[O:1][CH2:3]C1 ([1,3] shift of a group): broken C2–C3; formed O1–C3; Ea = 220 ± 9 kJ/mol   reaction energy 20 ± 2 kJ/mol

O=[C:1]([Br:2])[C:3]1(S)C[CH2:4]1 → O=[C:1]1[C:3](S)([Br:2])C[CH2:4]1 (rearrangement): broken C1–Br2, C3–C4; formed C1–C4, Br2–C3; Ea = 248 ± 2 kJ/mol   reaction energy 9 ± 2 kJ/mol

O=C(Br)[C:1]1([SH:2])C[CH2:3]1 → O=C(Br)[C:1](C[CH3:3])=[S:2] (rearrangement): broken C1–C3, S2–H4; formed C3–H4; Ea = 265 ± 2 kJ/mol   reaction energy -24 ± 2 kJ/mol

O=[C:1]([Br:2])[C:3]1(S)[CH2:4][CH2:5]1 → S[C:3]([CH2:4][Br:2])=[CH2:5].[O+]#[C-:1] (loss of carbon monoxide): broken C1–Br2, C1–C3, C4–C5; formed Br2–C4; Ea = 271 ± 2 kJ/mol   reaction energy 10 ± 2 kJ/mol

CN=[C:2]=C(C)C(N)=C=C=[CH2:1] → C/N=[C:2]1/C(C)=C(N)C#C[CH2:1]1 (ring closure (ring of 6)): formed C1–C2; Ea = 123 ± 3 kJ/mol   reaction energy 5 ± 3 kJ/mol

CC/[N:1]=C(\C(C)O)[S:2][CH2:3][OH:4] → CC[NH:1]C(C(C)O)=[S:2].[CH2:3]=[O:4] (loss of formaldehyde): broken S2–C3, O4–H5; formed N1–H5; Ea = 62 ± 3 kJ/mol   reaction energy 19 ± 3 kJ/mol

CC/N=C(/SCO)[CH:1]([CH3:2])[OH:3] → CC/N=C(/SCO)[CH:1]=[CH2:2].[OH2:3] (loss of water): broken C1–O3, C2–H4; formed O3–H4; Ea = 301 ± 3 kJ/mol   reaction energy 48 ± 3 kJ/mol

C[CH2:1]/N=C(/SCO)[CH:2](C)[OH:3] → C/[CH:1]=N/C(SCO)=[CH:2]\C.[OH2:3] (loss of water): broken C1–H4, C2–O3; formed O3–H4; Ea = 344 ± 3 kJ/mol   reaction energy 52 ± 3 kJ/mol